Computed reactions and their energies (electronic energies, gas phase; closed-shell steps only; machine-learned potential, ±4 kJ/mol)

Reactions of Nc1ccc(C=C=CCC2CO2)cc1

| product | reaction energy (kJ/mol) |
|---|---|
| CC(=O)CC=C=Cc1ccc(N)cc1 | -119 |